Lowest calculated barriers found (gas phase, no zero-point energy; closed-shell steps only; from a machine-learned potential, ±1.9 kJ/mol)

From C=CCC(=O)C(=O)C1CCC1

| product | reaction energy (kJ/mol) | barrier (kJ/mol) | kind |
|---|---|---|---|
| C=CC(C=O)C(=O)C1CCC1 | 12 | 310 |  |